Computed reactions and their energies (electronic energies, gas phase; products apart; machine-learned potential, ±3 kJ/mol)

Reactions of C=C(/N=C\C)C(O)(F)N[SiH3]
- C=C(/N=C\C)C(=O)N[SiH3].F: ΔE -28 kJ/mol  (loss of hydrogen fluoride)
- C=C(/N=C\C)/C(O)=N/[SiH3].F: ΔE 49 kJ/mol  (loss of hydrogen fluoride)
- C=C(/N=C\C)C(=O)F.N[SiH3]: ΔE 32 kJ/mol
- C=C/N=C(\C)C(O)(F)N[SiH3]: ΔE -8 kJ/mol  ([1,5] hydrogen shift)
- C=C1N[C@H](C)N([SiH3])[C@]1(O)F: ΔE -35 kJ/mol
- C=C(/N=C\C)/C(F)=N/[SiH3].O: ΔE 63 kJ/mol  (loss of water)